Calculated start, saddle point and product (gas phase, electronic energies; from a machine-learned potential, ±0.5 kcal/mol)

C#CC(C)/C(C)=N/C=S → C#CC(C)C(=C)/N=C\S ([1,5] hydrogen shift)

18
reactant, positions in Å
C 2.77 -1.27 0.26
C 1.85 -0.67 -0.24
C 0.72 0.04 -0.85
C 0.08 -0.81 -1.96
C -0.32 0.43 0.18
C -0.70 -0.57 1.22
N -0.84 1.58 0.04
C -1.76 2.17 0.86
S -1.48 2.75 2.36
H 3.58 -1.78 0.71
H 1.09 0.97 -1.29
H 0.82 -1.05 -2.72
H -0.73 -0.26 -2.42
H -0.31 -1.74 -1.55
H 0.15 -0.73 1.89
H -0.91 -1.53 0.75
H -1.55 -0.24 1.80
H -2.72 2.33 0.37

18
transition state, 28 kcal/mol above the reactant
C 2.31 -2.11 -0.10
C 1.56 -1.21 -0.37
C 0.63 -0.14 -0.76
C 0.04 -0.42 -2.15
C -0.45 0.10 0.27
C -0.36 -0.36 1.59
N -1.39 0.98 -0.12
C -1.75 1.97 0.68
S -1.19 2.36 2.23
H 2.98 -2.90 0.15
H 1.20 0.80 -0.82
H 0.84 -0.54 -2.87
H -0.60 0.40 -2.44
H -0.55 -1.34 -2.13
H -0.29 0.88 2.07
H 0.45 -1.03 1.83
H -1.28 -0.52 2.13
H -2.44 2.68 0.23

18
product, 5 kcal/mol relative to the reactant
C 2.53 -1.72 0.12
C 1.64 -0.98 -0.24
C 0.58 -0.09 -0.70
C 0.11 -0.50 -2.11
C -0.59 -0.04 0.26
C -0.80 -0.91 1.25
N -1.51 0.97 -0.08
C -1.61 2.02 0.63
S -0.74 2.50 2.08
H 3.31 -2.36 0.44
H 0.99 0.92 -0.76
H 0.95 -0.47 -2.80
H -0.66 0.19 -2.45
H -0.30 -1.50 -2.08
H -0.07 1.35 2.21
H -0.10 -1.71 1.44
H -1.68 -0.83 1.87
H -2.33 2.78 0.32

Bond lengths, start to saddle to product (Å; atoms in order): C6–H15 1.09, 1.33, 2.56; S9–H15 3.87, 1.73, 1.34


CC(C)/C(S)=C\O → CC(C)C(=S)CO ([1,3] hydrogen shift)

17
reactant, positions in Å
C -0.65 -1.35 0.85
C -0.48 -0.01 0.15
C -1.31 0.05 -1.12
C 0.98 0.29 -0.12
S 1.86 -0.70 -1.30
C 1.72 1.17 0.57
O 1.30 1.93 1.61
H -1.70 -1.55 1.04
H -0.11 -1.37 1.80
H -0.26 -2.15 0.22
H -0.86 0.78 0.81
H -2.37 -0.07 -0.89
H -1.03 -0.75 -1.80
H -1.19 1.00 -1.64
H 1.32 -0.19 -2.42
H 2.76 1.33 0.35
H 0.38 1.73 1.81

17
transition state, 56 kcal/mol above the reactant
C -0.41 -1.61 0.94
C -0.46 -0.21 0.35
C -1.60 -0.10 -0.67
C 0.86 0.12 -0.27
S 1.62 -0.79 -1.50
C 1.62 1.29 -0.06
O 1.07 2.43 0.52
H -1.36 -1.84 1.42
H 0.38 -1.70 1.69
H -0.22 -2.36 0.17
H -0.63 0.52 1.15
H -2.56 -0.30 -0.18
H -1.45 -0.82 -1.47
H -1.65 0.89 -1.12
H 2.19 0.80 -1.33
H 2.62 1.12 0.32
H 0.33 2.71 -0.01

17
product, 2 kcal/mol relative to the reactant
C -0.25 -1.72 0.92
C -0.32 -0.30 0.37
C -1.60 -0.10 -0.44
C 0.88 0.03 -0.49
S 1.42 -0.93 -1.68
C 1.58 1.33 -0.17
O 0.66 2.41 -0.05
H -1.10 -1.89 1.59
H 0.67 -1.89 1.49
H -0.29 -2.44 0.11
H -0.32 0.41 1.20
H -2.47 -0.30 0.19
H -1.62 -0.79 -1.28
H -1.68 0.91 -0.82
H 2.35 1.53 -0.90
H 2.05 1.23 0.82
H 0.37 2.64 -0.93

Changing bonds at start, saddle and product (Å; atoms numbered as listed): S5–H15 1.34, 1.69, 2.74; C6–H15 3.31, 1.48, 1.09


NC1(O)N=CCO1 → NC(=O)/N=C\CO

13
reactant, positions in Å
N -0.96 1.55 -0.79
C -0.77 0.23 -0.33
O -2.01 -0.36 -0.30
N 0.17 -0.47 -1.21
C 1.18 -0.80 -0.52
C 1.08 -0.42 0.92
O -0.21 0.14 1.01
H -1.63 2.03 -0.19
H -0.09 2.06 -0.80
H -1.94 -1.14 0.26
H 2.02 -1.33 -0.95
H 1.18 -1.27 1.59
H 1.85 0.32 1.20

13
transition state, 26 kcal/mol above the reactant
N -1.05 1.64 -0.98
C -0.82 0.38 -0.63
O -1.85 -0.32 -0.22
N 0.31 -0.21 -1.18
C 1.16 -0.76 -0.40
C 0.97 -0.69 1.09
O -0.17 -0.01 1.37
H -1.87 2.08 -0.62
H -0.30 2.20 -1.36
H -1.38 -0.55 0.70
H 2.00 -1.28 -0.85
H 0.98 -1.73 1.45
H 1.88 -0.22 1.52

13
product, -9 kcal/mol relative to the reactant
N -1.14 1.67 -1.23
C -0.93 0.41 -0.82
O -1.78 -0.28 -0.28
N 0.36 -0.06 -1.17
C 1.11 -0.63 -0.32
C 0.94 -0.85 1.16
O -0.03 -0.08 1.80
H -2.04 2.08 -1.08
H -0.44 2.16 -1.76
H -0.89 -0.29 1.40
H 2.04 -1.05 -0.72
H 0.78 -1.93 1.29
H 1.89 -0.61 1.63

Bond lengths, start to saddle to product (Å; atoms in order): C2–O7 1.45, 2.14, 2.80; O3–H10 0.96, 1.05, 1.90; O7–H10 2.28, 1.48, 0.97